Calculated reactions (gas phase, electronic energies; relative to separate molecules; closed-shell steps only)

CN1C[NH:1][S:2]C1.CSCOS[SH:3] → CSCOS[S:3][S:2]CN(C)C[NH2:1] (two become one): broken N1–S2, S3–H4; formed N1–H4, S2–S3; barrier 284 ± 9 kJ/mol


CO/N=C/C1=[N:1][CH2:2]1 → CO/N=C/C1=[CH:2][NH:1]1 ([1,3] hydrogen shift): broken C2–H3; formed N1–H3; barrier 272 ± 2 kJ/mol

CO/[N:1]=C/C1=N[CH2:2]1 → CO[NH:1]/C=C1N=[CH:2]/1 ([1,5] hydrogen shift): broken C2–H3; formed N1–H3; barrier 363 ± 2 kJ/mol


CCC(=C(C)N=[CH2:1])[CH2:2]C → CCC(/C(C)=N\[CH3:1])=[CH:2]\C ([1,5] hydrogen shift): broken C2–H3; formed C1–H3; barrier 147 ± 3 kJ/mol

CC[C:2](CC)=C(C)N=[CH2:1] → CC[C:2]1(CC)C(C)=N[CH2:1]1 (ring closure (ring of 4)): formed C1–C2; barrier 166 ± 3 kJ/mol

C=N[C:1](C)=[C:2](CC)[CH2:3]C → C=N[C@@:1]1(C)[C@@H:2](CC)[C@@H:3]1C (rearrangement): broken C3–H4; formed C1–C3, C2–H4; barrier 297 ± 9 kJ/mol

CC[C:2](C[CH3:3])=C(C)N=[CH2:1] → CC[CH:2]1C[CH2:3][CH2:1]N=C1C (rearrangement): broken C3–H4; formed C1–C3, C2–H4; barrier 361 ± 3 kJ/mol